Computed reactant, transition state and product (gas phase, electronic energies; machine-learned potential, ±0.4 kcal/mol)

C=CSC(F)F → C=C[S+](F)[CH-]F ([1,2] shift of a group)

10
reactant, positions in Å
C 1.44 0.93 1.11
C 0.77 0.40 0.09
S -0.92 0.76 -0.19
C -1.45 -0.90 -0.65
F -0.89 -1.30 -1.82
F -2.79 -0.87 -0.83
H 2.51 0.78 1.21
H 0.94 1.54 1.85
H 1.27 -0.21 -0.66
H -1.20 -1.64 0.11

10
transition state, 70.9 kcal/mol above the reactant
C 1.20 0.49 1.06
C 0.83 0.48 -0.22
S -0.84 0.80 -0.69
C -1.56 -0.55 -0.13
F -0.27 -0.94 -2.05
F -2.86 -0.66 -0.19
H 2.23 0.29 1.32
H 0.51 0.68 1.86
H 1.46 0.28 -1.07
H -1.03 -1.38 0.30

10
product, 47.0 kcal/mol relative to the reactant
C 1.14 0.33 1.03
C 0.86 0.30 -0.27
S -0.79 0.48 -0.90
C -1.53 -0.54 0.12
F -0.19 0.02 -2.51
F -2.87 -0.56 0.12
H 2.17 0.23 1.35
H 0.38 0.46 1.78
H 1.59 0.21 -1.05
H -1.07 -1.43 0.53

Bond lengths, start to saddle to product (Å; atoms in order): C4–F5 1.35, 2.35, 3.01; S3–F5 2.62, 2.28, 1.78


C=C(C=O)COC → C=C(C)C=O.C=O (loss of formaldehyde)

15
reactant, positions in Å
C 0.61 1.26 -1.28
C 0.80 0.38 -0.29
C 1.81 -0.70 -0.43
O 2.47 -0.88 -1.43
C 0.04 0.41 1.01
O -0.69 -0.78 1.21
C -1.84 -0.84 0.39
H 1.19 1.18 -2.19
H -0.12 2.05 -1.20
H 1.94 -1.35 0.45
H 0.74 0.46 1.85
H -0.61 1.28 1.05
H -2.54 -0.03 0.63
H -1.59 -0.78 -0.67
H -2.32 -1.80 0.58

15
transition state, 43.2 kcal/mol above the reactant
C 0.02 0.70 -1.15
C 0.85 0.40 -0.04
C 1.95 -0.54 -0.19
O 2.40 -0.91 -1.26
C 0.22 0.49 1.22
O -0.91 -0.79 1.11
C -1.76 -0.66 0.14
H 0.40 0.42 -2.13
H -0.51 1.65 -1.14
H 2.40 -0.88 0.75
H 0.77 0.17 2.09
H -0.45 1.32 1.40
H -2.50 0.14 0.21
H -0.97 -0.07 -0.94
H -2.03 -1.57 -0.39

15
product, 0.0 kcal/mol relative to the reactant
C -0.04 1.45 -0.84
C 0.70 0.78 0.27
C 1.16 -0.60 0.05
O 1.06 -1.19 -1.00
C 0.99 1.34 1.45
O -1.69 -1.50 0.54
C -1.78 -2.21 -0.43
H 0.51 1.38 -1.77
H -0.23 2.49 -0.61
H 1.64 -1.08 0.92
H 1.52 0.78 2.20
H 0.71 2.36 1.68
H -2.72 -2.75 -0.66
H -1.00 0.94 -1.00
H -0.94 -2.34 -1.13

Changing bonds at start, saddle and product (Å; atoms numbered as listed): C5–O6 1.42, 1.71, 4.01; C7–H14 1.09, 1.47, 3.30; C1–H14 3.06, 1.27, 1.09